[1,4] hydrogen shift, calculated (gas phase, electronic energies; closed-shell steps only)

reaction energy in kJ/mol
C=C1C(=C=C=O)N1S → C=C1/C(=C\C#[O+])N1[S-]: -38 ± 2
N=C(CN)ONC=S → NCC(=[NH2+])O/N=C\[S-]: +7 ± 2
C=C1C(=C=C=O)N1S → CC1=[N+]([S-])C1=C=C=O: -17 ± 2
C=C1COC(C)C(=S)N1S → CC1=[N+]([S-])C(=S)C(C)OC1: +49 ± 3
CNC=C=C(CF)OC → [CH2-]/[NH+]=C\C=C(/CF)OC: +47 ± 3
CO/C=[O+]/C(C)=O → CO[C]OC(C)=[OH+]: +153 ± 1
CCOCC#CSS → CCOCC=C=S=S: +25 ± 2
CN/C=C(N)/C(N)=C/S → CNCC(=[NH2+])/C([NH-])=C/S: +113 ± 3
C[C@]1(Cl)N=C(N)C[C@@H]1O → C[C@]1(Cl)NC(=[NH2+])C[C@@H]1[O-]: +161 ± 3
O=C=C(F)C1CN1 → [O-]/C=C(\F)C1C=[NH+]1: +160 ± 9
C=CC(NC)=C1CC1 → C=C[C-]([NH+]=C)C1CC1: +54 ± 2
CCO/C=C/NC → C/C=[O+]/[CH-]CNC: +203 ± 2